Calculated barriers (electronic energies, gas phase; relative to separate molecules; machine-learned potential)

reactant: CN(N)C#C/N=C1\[CH:1](C)[NH:2]1
product: C[N+](N)=C=C=N/C(=[CH:1]\C)[NH-:2]
bonds: broken C1-N2
barrier: 32.4 ± 2.1 kcal/mol

reactant: CN(N)C#[C:3]/N=C1\[CH:1](C)[NH:2]1
product: CN(N)[C][C:3]1=NC(=[NH:2])[CH:1]1C
bonds: broken C1-N2; formed C1-C3
barrier: 33.2 ± 0.7 kcal/mol

reactant: CC1N/C1=N/[C:1]#CN(C)[NH2:2]
product: CC1N/C1=N/[CH:1]=[C-]/[N+](C)=[NH:2]
bonds: broken N2-H3; formed C1-H3
barrier: 52.8 ± 0.7 kcal/mol

reactant: CC1/C(=[N:2]\C#CN(C)N)[NH:1]1
product: CC1C([NH:2]C#CN(C)N)=[N:1]1
bonds: broken N1-H3; formed N2-H3
barrier: 70.0 ± 0.7 kcal/mol

reactant: F[C@H]1[C@H:2]([CH3:1])[N:3]1C=[O:4]
product: FC([CH:2]=[CH2:1])/[N:3]=C\[OH:4]
bonds: broken C1-H5, C2-N3; formed O4-H5
barrier: 32.4 ± 0.5 kcal/mol

reactant: C[C@H]1[C@H:1](F)[N:2]1C=[O:3]
product: C[C@H]1[C@H:1](F)[O:3]C=[N:2]1
bonds: broken C1-N2; formed C1-O3
barrier: 40.1 ± 0.5 kcal/mol

reactant: C[C@H:1]1[C@H:2]([F:3])[N:4]1C=O
product: C[CH:1](/[CH:2]=[N:4]/C=O)[F:3]
bonds: broken C1-N4, C2-F3; formed C1-F3
barrier: 57.0 ± 0.5 kcal/mol

reactant: C[C@H]1[C@H:1](F)[N:2]1[CH:3]=O
product: CC([CH2:1]F)[N:2]=[C:3]=O
bonds: broken C1-N2, C3-H4; formed C1-H4
barrier: 60.2 ± 2.1 kcal/mol

reactant: C[C@H:1]1[C@H](F)[N:2]1[CH:3]=O
product: C[CH2:1]C(F)[N:2]=[C:3]=O
bonds: broken C1-N2, C3-H4; formed C1-H4
barrier: 61.7 ± 2.1 kcal/mol

reactant: C[C@H]1[C@H](F)[N:1]1[CH:2]=O
product: C[C@H]1[C@H](F)[NH:1]1.[O+]#[C-:2]
bonds: broken N1-C2, C2-H3; formed N1-H3
barrier: 75.9 ± 0.5 kcal/mol

reactant: CS[C:1]1([PH2:2])C[S:3]1
product: CS[C:1](C[SH:3])=[PH:2]
bonds: broken C1-S3, P2-H4; formed S3-H4
barrier: 38.4 ± 0.4 kcal/mol

reactant: C[S:1][C:2]1([PH2:3])CS1
product: C1S[C:2]1=[PH:3].C[SH:1]
bonds: broken S1-C2, P3-H4; formed S1-H4
barrier: 57.4 ± 0.4 kcal/mol

reactant: CS[C:1]1([PH2:2])[CH2:3][S:4]1
product: CS[C:1]([CH2:3][PH2:2])=[S:4]
bonds: broken C1-P2, C3-S4; formed P2-C3
barrier: 59.0 ± 2.0 kcal/mol

reactant: P[C:3]1([S:2][CH3:1])C[S:4]1
product: P[C:3](C[S:4][CH3:1])=[S:2]
bonds: broken C1-S2, C3-S4; formed C1-S4
barrier: 73.0 ± 0.4 kcal/mol

reactant: P[C:3]1([S:2][CH3:1])C[S:4]1
product: P[C:3]1([CH3:1])C[S:4][S:2]1
bonds: broken C1-S2, C3-S4; formed C1-C3, S2-S4
barrier: 80.6 ± 0.6 kcal/mol

reactant: CC1([N:3]=[O:4])CC1.Cl[CH:1]1N=[CH:2]CO1
product: CC1([N:3]([CH:2]2CO[C:1](Cl)=N2)[OH:4])CC1
bonds: broken C1-H5; formed C2-N3, H5-O4
barrier: 47.8 ± 2.2 kcal/mol